Loss of ethanol, calculated (gas phase, electronic energies; products apart; closed-shell steps only; ±0.6 kcal/mol)

reaction energy in kcal/mol
CCOC(N)OOC>>CCO.COOC=N  16.1
CCOC(Cl)(CC)CC>>C/C=C(\Cl)CC.CCO  20.3
CCOC(C)(F)COC>>C=C(F)COC.CCO  27.9
CC(N)(C#N)CCO>>CC(=N)C#N.CCO  19.6
C=C(C)C(N)(C#N)CCO>>C=C(C)C(=N)C#N.CCO  17.5